Easiest reactions found, calculated (gas phase, electronic energies; reactants and products apart; closed-shell steps only)

From C=CONB(C)C
1. CB1CC(C)ON1; barrier 91.7 ± 0.5 kcal/mol   energy change -16.4 ± 0.5 kcal/mol
2. C=C=O.CB(C)N; barrier 93.4 ± 0.5 kcal/mol   energy change -33.4 ± 0.5 kcal/mol  (loss of ketene)

---

From C=C1CCCOC1(C)C
1. CC(C)=C(C)CCC=O; barrier 59.0 ± 0.4 kcal/mol   energy change +2.5 ± 0.4 kcal/mol
2. C=C(C)C(=C)CCCO; barrier 67.2 ± 0.4 kcal/mol   energy change +11.7 ± 0.4 kcal/mol
3. CC(C)=C1CCCOC1; barrier 76.6 ± 2.0 kcal/mol   energy change +3.6 ± 0.4 kcal/mol  ([1,3] shift of a group)
4. C=CCC(=C)C(C)(C)O; barrier 82.7 ± 0.4 kcal/mol   energy change +12.3 ± 0.4 kcal/mol
5. C=C1CC[CH-][OH+]C1(C)C; barrier 95.5 ± 0.4 kcal/mol   energy change +82.8 ± 0.4 kcal/mol  ([1,2] hydrogen shift)
6. C#CC(C)(C)OCCC; barrier 117.4 ± 0.4 kcal/mol   energy change +33.5 ± 0.4 kcal/mol

---

From C[C@H]1C[C@@H](F)C[C@H]1O
1. C[C@H]1CC=C[C@H]1O.F; barrier 59.4 ± 0.6 kcal/mol   energy change +13.2 ± 0.6 kcal/mol  (loss of hydrogen fluoride)
2. C[C@H]1C=CC[C@H]1O.F; barrier 60.5 ± 0.6 kcal/mol   energy change +13.3 ± 0.6 kcal/mol  (loss of hydrogen fluoride)
3. C[C@@H]1C=C[C@H](F)C1.O; barrier 66.2 ± 0.6 kcal/mol   energy change +11.5 ± 0.6 kcal/mol  (loss of water)
4. C[C@H](F)C[C@H](C)C=O; barrier 85.1 ± 0.6 kcal/mol   energy change +3.2 ± 0.6 kcal/mol
5. CCCC(F)CC=O; barrier 85.6 ± 0.6 kcal/mol   energy change +7.1 ± 0.6 kcal/mol

---

From C/C=N\N=C\Cl.F/C=C/Br
1. C=CN(/N=C/Cl)C(F)CBr; barrier 41.6 ± 0.7 kcal/mol   energy change -18.1 ± 0.7 kcal/mol  (addition)

---

From CBCCOC
1. C[BH2-]C/C=[O+]/C; barrier 24.6 ± 0.4 kcal/mol   energy change +23.8 ± 0.4 kcal/mol  ([1,3] hydrogen shift)
2. C=CBC.CO; barrier 52.3 ± 0.4 kcal/mol   energy change +14.0 ± 0.4 kcal/mol  (loss of methanol)
3. CBCOCC; barrier 52.5 ± 0.5 kcal/mol   energy change -0.8 ± 0.4 kcal/mol
4. B=CCOC.C; barrier 61.7 ± 0.4 kcal/mol   energy change +47.5 ± 0.4 kcal/mol  (loss of methane)

---

From O=C(F)C1(Cl)CCN1
1. Cl.O=C(F)C1=NCC1; barrier 30.9 ± 0.6 kcal/mol   energy change +16.0 ± 0.6 kcal/mol  (loss of hydrogen chloride)
2. Cl.O=C(F)C1=CCN1; barrier 37.7 ± 0.6 kcal/mol   energy change +21.8 ± 0.6 kcal/mol  (loss of hydrogen chloride)